Easiest reactions found, calculated (gas phase, no zero-point energy; products apart; machine-learned potential, ±0.6 kcal/mol)

Reactions of C=NC(C)(C)/C(S)=N/N

| product | reaction energy (kcal/mol) | barrier (kcal/mol) | kind |
|---|---|---|---|
| C=[NH+]C(C)(C)/C([S-])=N/N | 11 | 11 | [1,4] hydrogen shift |
| C=NC(C)(C)/C([S-])=N/[NH3+] | 9 | 12 | [1,4] hydrogen shift |
| C#N.CC(C)=C(S)NN | 17 | 53 | loss of hydrogen cyanide |
| CN1C(C)(C)C1(S)N=N | 24 | 72 |  |
| CN1S/C(=N\N)C1(C)C | 11 | 79 |  |